Calculated reaction energies (electronic energies, gas phase; reactants and products apart; closed-shell steps only)

reactant: C=CCOC(C=C)c1cccs1
product: C=CC.C=CC(=O)c1cccs1
reaction energy: -6 ± 1 kcal/mol

reactant: C=CCOC(C=C)c1cccs1
product: C=CCO[C@H]1[C@H]2C[C@H]3C=C[C@@]12S3
reaction energy: 50 ± 1 kcal/mol

---

reactant: C=C=NNC#CO
product: N#CCC(O)=C=N
reaction energy: -69 ± 1 kcal/mol

reactant: C=C=NNC#CO
product: C=C=N.N=C=C=O
reaction energy: -16 ± 1 kcal/mol

---

reactant: C=CCOC(Br)C=C
product: C=CC.C=CC(=O)Br
reaction energy: -4 ± 1 kcal/mol

reactant: C=CCOC(Br)C=C
product: C/C=C/Br.C=CC=O
reaction energy: 5 ± 1 kcal/mol

reactant: C=CCOC(Br)C=C
product: BrC1=CCCCCO1
reaction energy: -18 ± 1 kcal/mol

reactant: C=CCOC(Br)C=C
product: C=C1[C@@H](Br)OC[C@H]1C
reaction energy: -21 ± 1 kcal/mol

reactant: C=CCOC(Br)C=C
product: C=C[C@H]1O[C@H](Br)[C@H]1C
reaction energy: -3 ± 1 kcal/mol

---

reactant: BNC(=O)[C@H]1N(CC)[Si@H]1F
product: BNC1=CN(CC)[SiH](F)O1
reaction energy: -44 ± 1 kcal/mol

reactant: BNC(=O)[C@H]1N(CC)[Si@H]1F
product: B/N=C(/O)[C@H]1N(CC)[Si@H]1F
reaction energy: 16 ± 1 kcal/mol

reactant: BNC(=O)[C@H]1N(CC)[Si@H]1F
product: BNC(=O)C1[NH+](CC)[Si-]1F
reaction energy: 2 ± 1 kcal/mol

---

reactant: C#CC/C=C/COC(C#C)C=C
product: C#C/C=C/C.C#CC/C=C/C=O
reaction energy: -5 ± 1 kcal/mol

reactant: C#CC/C=C/COC(C#C)C=C
product: C#CC/C=C/COC1=CCC=C1
reaction energy: -42 ± 1 kcal/mol

reactant: C#CC/C=C/COC(C#C)C=C
product: C#CC(C=C)OCC1C=CC=C1
reaction energy: -34 ± 1 kcal/mol

---

reactant: ClC1NCC2=C1OO2.NNCCN=S
product: NNC/C=N\S[C@]12OO[C@H]1CN[C@H]2Cl
reaction energy: -73 ± 2 kcal/mol

---

reactant: C=CC(OC)OC/C=C\Cl
product: C=CC(=O)OC.C=CCCl
reaction energy: -16 ± 1 kcal/mol

reactant: C=CC(OC)OC/C=C\Cl
product: C=C=COC/C=C\Cl.CO
reaction energy: 34 ± 1 kcal/mol

reactant: C=CC(OC)OC/C=C\Cl
product: C.C=CC(=O)OC/C=C\Cl
reaction energy: -21 ± 1 kcal/mol

---

reactant: C1CCCCC1.C=CCC1NS1
product: C1CCC(CCCC2NS2)CC1
reaction energy: -24 ± 1 kcal/mol

---

reactant: CPC(C)(O)OC(C)C
product: CC(C)O.CPC(C)=O
reaction energy: 7 ± 1 kcal/mol

reactant: CPC(C)(O)OC(C)C
product: C/P=C(/C)O.CC(C)O
reaction energy: 14 ± 1 kcal/mol

reactant: CPC(C)(O)OC(C)C
product: CC(C)OC(C)(C)PO
reaction energy: -8 ± 1 kcal/mol

reactant: CPC(C)(O)OC(C)C
product: C/P=C(\C)OC(C)C.O
reaction energy: 12 ± 1 kcal/mol

reactant: CPC(C)(O)OC(C)C
product: CC(=O)OC(C)C.CP
reaction energy: -5 ± 1 kcal/mol

reactant: CPC(C)(O)OC(C)C
product: C/P=C(/C)OC(C)C.O
reaction energy: 13 ± 1 kcal/mol

reactant: CPC(C)(O)OC(C)C
product: C=C(O)OC(C)C.CP
reaction energy: 22 ± 1 kcal/mol

reactant: CPC(C)(O)OC(C)C
product: C.CPC(=O)OC(C)C
reaction energy: -7 ± 1 kcal/mol

reactant: CPC(C)(O)OC(C)C
product: C.C/P=C(\O)OC(C)C
reaction energy: 12 ± 1 kcal/mol

---

reactant: C=C(S)OC1=C=CCCB1
product: C=C([S-])/[O+]=C1/BCCC=C1
reaction energy: -12 ± 2 kcal/mol

reactant: C=C(S)OC1=C=CCCB1
product: [SH+]=C1CC2=CCC[BH-]=C2O1
reaction energy: -29 ± 1 kcal/mol

---

reactant: COC(C)N1CCSC=C1N
product: C=CN1CCSC=C1N.CO
reaction energy: 22 ± 1 kcal/mol

reactant: COC(C)N1CCSC=C1N
product: C[C@H]1OC[C@@]2(N)CSCCN12
reaction energy: -14 ± 1 kcal/mol

---

reactant: C=CC(CN)OC/C=C\C#N
product: N#CC1CC=C(CN)OCC1
reaction energy: -22 ± 1 kcal/mol